Calculated reaction energies (electronic energies, gas phase; reactants and products apart; from a machine-learned potential, ±3 kJ/mol)

**C=C(C)c1nnon1.C=C(CC)N=O**
1. CCC1=NOC(C)(c2nnon2)CC1; ΔE = -189 kJ/mol  ([4+2] cycloaddition)
2. CCC1=NOCC(C)(c2nnon2)C1; ΔE = -184 kJ/mol  ([4+2] cycloaddition)

**C#C[C@@]1(C)SN=CC[C@]1(O)Cl**
1. C#CC1(C)SN=CCC1=O.Cl; ΔE = 38 kJ/mol  (loss of hydrogen chloride)
2. C#CC1(C)SN=CC=C1O.Cl; ΔE = 54 kJ/mol  (loss of hydrogen chloride)
3. C=C=C(C)S/N=C\CC(=O)Cl; ΔE = 16 kJ/mol
4. C=C1[S+]2[N-]C=CC(O)(Cl)C12C; ΔE = 101 kJ/mol
5. C#CC(C)S/N=C\CC(=O)Cl; ΔE = 27 kJ/mol
6. C#CC(C)(S/N=C\C)C(=O)Cl; ΔE = 29 kJ/mol

**C[C@@H]1CC(C)(C)[SiH2][C@H]1F**
1. C=C(C)CC(C)(C)[SiH2]F; ΔE = -139 kJ/mol
2. CC1=C[SiH2]C(C)(C)C1.F; ΔE = 11 kJ/mol  (loss of hydrogen fluoride)
3. CC1C=[SiH]C(C)(C)C1.F; ΔE = 125 kJ/mol  (loss of hydrogen fluoride)
4. C/C=C/C(C)(C)[SiH2]CF; ΔE = 65 kJ/mol